Loss of hydrogen bromide, calculated (electronic energies, gas phase; products apart; closed-shell steps only)

(reaction energy, barrier; kcal/mol)
- C=C=C(C)C(C)(Br)OC → Br.C#C/C(C)=C(/C)OC: +23.2 ± 0.7, 33.3 ± 0.7
- CNC([SiH3])C(=O)Br → Br.CNC([SiH3])=C=O: +29.4 ± 0.6, 40.0 ± 0.6
- CCC(CCN)C(C)(C)Br → Br.CCC(CCN)=C(C)C: +19.0 ± 0.8, 43.4 ± 0.7
- CCC(/C=C/N)CBr → Br.C=C(/C=C/N)CC: +16.2 ± 0.6, 54.7 ± 0.6
- CSN=C=C(C)Br → Br.C=C=C=NSC: +30.1 ± 0.6, 57.3 ± 2.1
- C[C@@H]1COC[C@H](Br)C1 → Br.CC1CC=COC1: +18.6 ± 0.6, 58.1 ± 0.6
- CC(C)(C)CPBr → Br.CC(C)(C)C=P: +37.3 ± 0.5, 59.9 ± 0.5
- CC(Br)/C=N\CCO → Br.C=C/C=N\CCO: +19.0 ± 0.6, 60.3 ± 0.6
- COCPBr → Br.COC=P: +28.3 ± 0.4, 60.4 ± 0.4
- CPBr → Br.C=P: +41.0 ± 0.3, 63.4 ± 0.2
- CCPBr → Br.C1CP1: +36.3 ± 0.4, 66.3 ± 0.4
- CC(C)(C)CPBr → Br.CC1(C)CPC1: +32.9 ± 0.5, 71.0 ± 0.5